Loss of ketene, calculated reaction energy (electronic energies, gas phase; products apart; closed-shell steps only; machine-learned potential, ±0.6 kcal/mol)

reaction energy in kcal/mol
- CC(=O)Oc1cncs1 → C=C=O.O=C1CN=CS1: 28.8
- C=COC1(C(=O)O)COCN1 → C=C=O.[O-]/C(O)=C1\COC[NH2+]1: 43.8
- CC(=O)SB(N)C(C)C → C=C=O.CC(C)B(N)S: 32.7
- CC(=O)Cc1cncs1 → C=C1CN=CS1.C=C=O: 45.2
- C=C(O)/C(=C\C=O)C(C)C → C=C=O.CC(C)/C=C/C=O: 15.6
- CC(=O)CC1(O)CCCO1 → C=C=O.CC1(O)CCCO1: 27.6